Calculated reaction energies (electronic energies, gas phase; relative to separate molecules; from a machine-learned potential, ±4 kJ/mol)

reaction, reaction energy (kJ/mol)
Cc1ccc(C2=CC2)cc1.[CH2-][S+](C)C -> Cc1ccc([C-]2CC2C[S+](C)C)cc1 | -17